Lowest calculated barriers found (gas phase, electronic energies; reactants and products apart; closed-shell steps only; from a machine-learned potential)

product, barrier, reaction energy (kJ/mol)

**C=C(F)C[SiH2]NCC**
C=C=C.CCN[SiH2]F	172 ± 2	-39 ± 2
C=C=C[SiH2]NCC.F	293 ± 2	101 ± 2  (loss of hydrogen fluoride)
**C=C1SC1(C)N.CN(C)PBr**
C=C(SPN(C)C)C(C)(N)Br	93 ± 3	-79 ± 3
C=C(S)C(C)(N)P(Br)N(C)C	130 ± 9	-99 ± 3
**CC1(Cl)CCNN1S**
CC1=[N+]([S-])NCC1.Cl	65 ± 2	45 ± 2  (loss of hydrogen chloride)
CC1(Cl)CC[NH2+]N1[S-]	135 ± 2	83 ± 2  ([1,3] hydrogen shift)
CC1(Cl)CCN=N1.S	175 ± 9	10 ± 2  (loss of hydrogen sulfide)
**CC(C)(C)C/C=[NH+]/CN**
CC(C)(C)C/C=N/C[NH3+]	128 ± 3	45 ± 3  ([1,3] hydrogen shift)
CC(C)(C)C[C@@H]1[NH2+][C@H]1N	404 ± 3	53 ± 3
**C=CC(C)[SiH2]O**
C/C=C/C.O=[SiH2]	163 ± 2	178 ± 2
C/C=C/C[SiH2]O	191 ± 2	-12 ± 2  ([1,3] shift of a group)
C=CCC.O=[SiH2]	309 ± 2	188 ± 2
C/C=C(/C)[SiH2]O	316 ± 2	-5 ± 2  ([1,3] hydrogen shift)
CC1CCO[SiH2]1	324 ± 2	-12 ± 2
**CCN(C)/C(N)=C\NC**
CC[NH+](C)/C([NH-])=C\NC	218 ± 3	109 ± 3  ([1,3] hydrogen shift)
**NN1CCN(C(=C=O)CS)C1**
NN1CCN(C2CS2)C1.[C-]#[O+]	181 ± 3	-35 ± 3  (loss of carbon monoxide)
C=S.NN1CCN(C#CO)C1	234 ± 3	232 ± 3
C=S.NN1CCN(C=C=O)C1	376 ± 3	117 ± 3
**CCN(N)/C=C(/O)F**
CCN(N)C=C=O.F	212 ± 2	44 ± 2  (loss of hydrogen fluoride)
CCN(N)CC(=O)F	227 ± 2	-105 ± 2  ([1,3] hydrogen shift)
C=C.N/N=C\C(O)F	240 ± 2	28 ± 2  (loss of ethylene)
CCN([NH3+])/[C-]=C(/O)F	267 ± 2	261 ± 2  ([1,3] hydrogen shift)
C/C=N\C=C(\O)F.N	315 ± 2	-63 ± 2  (loss of ammonia)
**CBC1(CC)CC2=NN=NN21**
CBC1(CC)CC(N=[N+]=[N-])=N1	86 ± 3	8 ± 3  (ring opening)
**CN1C[C@@H](N)[C@](C)(S)O1**
CC(=S)C(N)CN(C)O	156 ± 3	35 ± 3
C=NC.CC(=O)C(N)S	195 ± 3	-60 ± 3
CC1=C(N)CN(C)O1.S	221 ± 3	75 ± 3  (loss of hydrogen sulfide)
C=C1ON(C)CC1N.S	232 ± 3	83 ± 3  (loss of hydrogen sulfide)
C=NC[C@@H](N)[C@@](C)(O)S	233 ± 3	-110 ± 3
C=C(S)C(N)CN(C)O	259 ± 9	52 ± 3
**C[C@@H]1C[C@H]2CCC[C@]21C**
C=C1CCCCCC1C	399 ± 2	-7 ± 2
**C/C(=C/O)C(C)(C)O**
CC(C)=C(C)C=O.O	136 ± 1	27 ± 1  (loss of water)
CC(C=O)C(C)(C)O	205 ± 1	-24 ± 1
C.C/C(O)=C(/C)C=O	263 ± 1	26 ± 1  (loss of methane)
C.C/C(O)=C(\C)C=O	265 ± 1	3 ± 1  (loss of methane)
C=C(C)/C(C)=C\O.O	297 ± 1	63 ± 1  (loss of water)
CC(=C=O)C(C)(C)O.[H][H]	395 ± 1	127 ± 1  (loss of hydrogen)